Lowest calculated barriers found (gas phase, electronic energies; closed-shell steps only)

# B[SiH2][C@@]1(CC=C)OC(=C)[C@H]1C
  B[SiH2][C@]12C[C@H](C)CC(=C1C)O2   barrier 2.97 ± 0.09 eV   reaction energy 1.07 ± 0.03 eV
  B[SiH2]C12CCCCC(=C1C)O2   barrier 5.47 ± 0.03 eV   reaction energy 0.31 ± 0.03 eV